Partners for BrC1CS1: lowest calculated barriers found (electronic energies, gas phase; relative to the pair in contact; products in contact; from a machine-learned potential, ±0.5 kcal/mol)

methoxide: BrC1[CH-]S1.CO, barrier 1 kcal/mol, ΔE -2 kcal/mol
cyanomethanide: N#CCCC=S.[Br-], barrier 5 kcal/mol, ΔE -64 kcal/mol
methanethiolate: CSCC=S.[Br-], barrier 5 kcal/mol, ΔE -40 kcal/mol
acetaldehyde enolate: C=COCC=S.[Br-], barrier 8 kcal/mol, ΔE -28 kcal/mol
cyanide: N#CCC=S.[Br-], barrier 10 kcal/mol, ΔE -43 kcal/mol
acetate: CC(=O)OCC=S.[Br-], barrier 11 kcal/mol, ΔE -19 kcal/mol
borohydride: B.CC=S.[Br-], barrier 12 kcal/mol, ΔE -22 kcal/mol